Calculated reaction energies (gas phase, no zero-point energy; products apart; closed-shell steps only)

**O=C(O)C/C=C(/CO)C1CC1**

| product | reaction energy (kcal/mol) | kind |
|---|---|---|
| OC/C(=C/C=C(O)O)C1CC1 | 20.4 ± 0.4 | [1,3] hydrogen shift |
| C/C=C(/CO)C1CC1.O=C=O | -5.0 ± 0.5 | loss of carbon dioxide |
| C=C(/C=C/C(=O)O)C1CC1.O | 4.3 ± 0.4 | loss of water |

---

**FC(F)(F)O/C=C/C1CC1**

| product | reaction energy (kcal/mol) | kind |
|---|---|---|
| FC(F)(F)OC1C=CCC1 | -25.5 ± 0.7 | [1,3] shift of a group |
| C/C=C/C=C/OC(F)(F)F | -11.2 ± 0.7 |  |
| C=CC/C=C/OC(F)(F)F | -4.7 ± 0.7 |  |
| C=C/C=C\COC(F)(F)F | -7.9 ± 0.7 |  |
| C=C(C)/C=C/OC(F)(F)F | -11.7 ± 0.7 |  |

---

**CP(C)/C=C(/OC(F)(F)F)C1CC1**

| product | reaction energy (kcal/mol) | kind |
|---|---|---|
| CP(C)C1CCC=C1OC(F)(F)F | -20.8 ± 0.9 | [1,3] shift of a group |
| CP(C)#CC(OC(F)(F)F)C1CC1 | 53.6 ± 0.9 | [1,2] hydrogen shift |
| C.C/P=C/C(OC(F)(F)F)=C1CC1 | 34.2 ± 0.9 | loss of methane |
| CP(C)C(C(=O)C1CC1)C(F)(F)F | -13.6 ± 0.9 | [1,3] shift of a group |

---

**O=C(O)/C=C(\Cl)C1CC1**

| product | reaction energy (kcal/mol) | kind |
|---|---|---|
| C=C(Cl)C1CC1.O=C=O | -6.0 ± 0.6 | loss of carbon dioxide |
| OC(O)=C[C@@]1(Cl)[C@@H]2C[C@@H]21 | 36.9 ± 0.6 |  |
| O.O=C=C=C(Cl)C1CC1 | 43.6 ± 0.6 | loss of water |
| Cl.O=C(O)C#CC1CC1 | 31.2 ± 0.6 | loss of hydrogen chloride |

---

**C=C(C1CC1)C1CO1**

| product | reaction energy (kcal/mol) | kind |
|---|---|---|
| C=C(CC=O)C1CC1 | -21.8 ± 0.3 |  |
| C=[O+][CH-]C(=C)C1CC1 | 38.6 ± 0.3 | ring opening |
| C=C(C(C)=O)C1CC1 | -29.4 ± 0.3 |  |
| C/C(=C\C=O)C1CC1 | -26.5 ± 0.3 |  |

---

**C=C(c1ccncc1)C1CC1**

| product | reaction energy (kcal/mol) | kind |
|---|---|---|
| C=CCC(=C)c1ccncc1 | -4.5 ± 0.8 |  |
| C=C(C)C(=C)c1ccncc1 | -9.6 ± 0.8 |  |

---

**OCC/C(=C\C1CCC1)C1CC1**

| product | reaction energy (kcal/mol) | kind |
|---|---|---|
| C=C/C=C(/CCO)CC1CCC1 | -9.9 ± 0.5 |  |

---

**CN(C)/C=C(\[SiH3])C1CC1**

| product | reaction energy (kcal/mol) | kind |
|---|---|---|
| CN(C)C1CCC=C1[SiH3] | -23.6 ± 0.6 | [1,3] shift of a group |
| C=CC/C([SiH3])=C/N(C)C | -4.6 ± 0.6 |  |

---

**FC(F)(F)/C(=C\Br)C1CC1**

| product | reaction energy (kcal/mol) | kind |
|---|---|---|
| C=C/C=C(\CBr)C(F)(F)F | -14.1 ± 0.7 |  |
| FC(F)=C(C(F)Br)C1CC1 | 13.1 ± 0.7 | [1,3] shift of a group |
| FCC[C@@H]1C(=C(F)F)[C@@H]1Br | 24.7 ± 0.7 |  |

---

**CC(=O)/C=C(\Cl)C1CC1**

| product | reaction energy (kcal/mol) | kind |
|---|---|---|
| CC(O)=C=C(Cl)C1CC1 | 23.2 ± 0.6 | [1,3] hydrogen shift |
| C/C(O)=C/[C@@]1(Cl)[C@@H]2C[C@@H]21 | 23.5 ± 0.6 |  |
| C=C(O)/C=C(\Cl)C1CC1 | 9.1 ± 0.6 | [1,3] hydrogen shift |
| C/C(O)=C/C(Cl)=C1CC1 | 14.8 ± 0.6 | [1,5] hydrogen shift |
| O=C1C[C@@H]1[C@H](Cl)C1CC1 | 25.9 ± 0.6 |  |
| CC(=O)C=C=C1CC1.Cl | 35.4 ± 0.6 | loss of hydrogen chloride |

---

**C(=C\C1CC1)/C1CCC1**

| product | reaction energy (kcal/mol) | kind |
|---|---|---|
| C/C=C/C=C/C1CCC1 | -12.3 ± 0.4 |  |
| C=C/C=C\CC1CCC1 | -8.3 ± 0.4 |  |
| C=C(C)/C=C/C1CCC1 | -12.8 ± 0.4 |  |
| C1C[C@@H]2[C@H](C1)[C@H]2C1CC1 | -14.9 ± 0.4 |  |

---

**CC(=O)C/C=C(\C1CC1)C(F)(F)F**

| product | reaction energy (kcal/mol) | kind |
|---|---|---|
| CC/C=C(/C=C\C(C)=O)C(F)(F)F | -5.0 ± 0.9 |  |
| CC1=CCC(C2CC2)(C(F)(F)F)O1 | -4.6 ± 0.9 |  |
| C[C@@H]1C=C[C@@](C2CC2)(C(F)(F)F)O1 | 0.5 ± 0.9 |  |
| C.O=C=C/C=C(\C1CC1)C(F)(F)F | 20.8 ± 0.9 | loss of methane |
| C=C/C=C(\CCC(C)=O)C(F)(F)F | -11.2 ± 0.9 |  |